Hydrogen shift, carried by another molecule: 5 computed examples (electronic energies, gas phase; relative to the pair in contact; products in contact; closed-shell steps only; ±2 kJ/mol)

(barrier, reaction energy; kJ/mol)
CC(=O)NN(C)C.[Br-] | C/C(O)=N/N(C)C.[Br-] | 210 | 56
CC(N)=O.[N-]=[N+]=[N-] | C=C(N)O.[N-]=[N+]=[N-] | 165 | 104
CC(=O)NC1CC1.[Br-] | C/C(O)=N/C1CC1.[Br-] | 209 | 49
CC(=O)NS(C)(=O)=O.[Br-] | CC(=O)N=S(C)(=O)O.[Br-] | 102 | 71
CNC(C)=O.[Cl-] | C/N=C(/C)O.[Cl-] | 187 | 52